Substituent effects on [R]CC(=O)OC(=O)CC, calculated (electronic energies, gas phase; lowest routes found)

R = propargyl: C#CCCC(=O)OC(=O)CC → C#CCCC(=O)O.CC=C=O

barrier, kcal/mol
CCC(=O)OC(C)=O → CC(=O)O.CC=C=O: 39.9 ± 0.3
CCC(=O)OC(=O)CCCl → CC=C=O.O=C(O)CCCl: 40.1 ± 0.7
CCC(=O)OC(=O)CS(C)(=O)=O → CC=C=O.CS(=O)(=O)CC(=O)O: 40.1 ± 0.8
CCC(=O)OC(=O)Cc1ccccc1 → CC=C=O.O=C(O)Cc1ccccc1: 40.5 ± 0.6
C#CCCC(=O)OC(=O)CC → C#CCCC(=O)O.CC=C=O: 41.6 ± 0.4